Calculated barriers (gas phase, electronic energies; from a machine-learned potential)

Start: C=CCC(F)C(=N)Cl
→ C=CCC(F)C#N.Cl: Ea = 46.6 ± 0.6 kcal/mol
→ F[C@H]1C[C@@H]2C[C@@]1(Cl)N2: Ea = 57.8 ± 2.1 kcal/mol
→ C[C@H]1C[C@@H](F)C(Cl)=N1: Ea = 58.5 ± 0.6 kcal/mol
→ C[C@H]1C[C@H](F)C(Cl)=N1: Ea = 76.5 ± 0.6 kcal/mol
→ C[C@H]1C[C@]1(F)C(=N)Cl: Ea = 77.0 ± 2.1 kcal/mol
→ FC1CCCN=C1Cl: Ea = 85.8 ± 0.7 kcal/mol
→ C=CCC(F)/C=N\Cl: Ea = 96.0 ± 0.6 kcal/mol